Loss of methanethiol, calculated (electronic energies, gas phase; closed-shell steps only; machine-learned potential)

(barrier; kcal/mol)
- COC[C@@H](SC)[C@H](C)P → CO/C=C/C(C)P.CS: 72.4 ± 2.1
- CSC(C)(O)C1=CC1 → CC(O)=C1C=C1.CS: 51.4 ± 0.6
- CC[Si@@H](SC)[C@H](C)[SiH3] → C/C=[SiH]\C(C)[SiH3].CS: 80.3 ± 0.6
- CCC1=C(CSC)[SiH2]OC1 → C=C1[SiH2]OC=C1CC.CS: 75.8 ± 0.7
- CCCSC(C)(CN)SC → C=C(CN)SCCC.CS: 64.7 ± 0.7
- CS[C@@H]1C=NC[C@]1(C)O → CC1(O)C=CN=C1.CS: 55.8 ± 0.7
- CSC(C)(O)C1=CC1 → CC(=O)C1=CC1.CS: 45.7 ± 0.6